Loss of hydrogen cyanide, calculated barrier and reaction energy (gas phase, no zero-point energy; products apart; closed-shell steps only; ±0.6 kcal/mol)

(barrier, reaction energy; kcal/mol)
C=NC1(S)CSC=C1C#N | C#N.N#CC1=C(S)CSC1 | 46.6 | 1.0
O=C1[C@H]2N[C@H]2N1F | C#N.N=CC(=O)F | 36.5 | -73.0
CC(=O)C1(C=N)CC1=O | C#N.CC(=O)C1=C(O)C1 | 53.4 | 30.9
N#CC(C=N)ONCO | C#N.N=C=CONCO | 56.5 | 39.3
CC(=O)C1(C=N)CC1=O | C#N.CC(=O)C1CC1=O | 95.8 | 10.7
C=NC(C)C=S | C#N.C/C=C/S | 35.1 | 2.6